Calculated reactions, lowest barriers found (electronic energies, gas phase; products apart; from a machine-learned potential, ±0.7 kcal/mol)

reaction, reaction energy, barrier (kcal/mol)
CC/C=C(/CO)C(N)(F)Cl -> CC/C=C(/CO)C(=N)F.Cl | 10.0 | 28.4
CC/C=C(/CO)C(N)(F)Cl -> CC/C=C(/CO)C(=N)Cl.F | 10.0 | 47.7
CC/C=C(/CO)C(N)(F)Cl -> C/C=C/C(CO)=C(\N)F.Cl | 15.2 | 58.4
CC/C=C(/CO)C(N)(F)Cl -> CCC[C@]1([C@](N)(F)Cl)CO1 | 7.9 | 73.5
CC/C=C(/CO)C(N)(F)Cl -> CCC[C@]1(CO)N[C@@]1(F)Cl | 15.7 | 75.7
CC/C=C(/CO)C(N)(F)Cl -> C=O.CC/C=C\C(N)(F)Cl | 21.5 | 88.7